Easiest reactions found, calculated (gas phase, no zero-point energy; products apart)

product, barrier, reaction energy (kcal/mol)

**C1=C2CNOC2NC1**
[O-]NCC1=CC[NH+]=C1	29.7 ± 2.2	+28.7 ± 2.1  (ring opening)
[O-][NH2+]CC1=CCN[C]1	59.4 ± 0.6	+43.2 ± 0.6
ONCC1=CCN=C1	64.3 ± 0.6	-8.3 ± 0.6

**C=CC(C=[SH+])C(C)=O**
CC(=O)[C@H]1C=[S+][C@@H]1C	26.7 ± 0.6	-6.4 ± 0.6
[CH2+]CC(C=S)C(C)=O	39.1 ± 0.6	+35.0 ± 0.6  ([1,4] hydrogen shift)

**C#C[C@@]1(C)[C@@H](C)O[C@H]1F**
C=C=C(C)C(F)OC=C	49.2 ± 0.6	+1.1 ± 0.6
C#C/C(C)=C\C.O=CF	52.7 ± 0.6	-2.2 ± 0.6  (retro-[2+2] cycloaddition)
C#C/C(C)=C\F.CC=O	65.5 ± 0.6	+13.9 ± 0.6  (retro-[2+2] cycloaddition)
C[C@H]1OC=C2[C@@H](F)[C@@]21C	91.9 ± 0.7	+18.9 ± 0.6